Computed reactions, easiest found (electronic energies, gas phase; relative to separate molecules)

product, reaction energy, barrier (kcal/mol)

Reactions of C=C/C(N)=C\C.O=NC=C1CC1
C=CC(=[NH2+])C(C)C1(/C=N/[O-])CC1	-7 ± 2	13 ± 1  (addition)